Easiest reactions found, calculated (electronic energies, gas phase; relative to separate molecules; closed-shell steps only; ±0.5 kcal/mol)

reactant: C=COC.COC(=O)OCc1ccco1
product: COC(=O)O/C=C1/OC=C[C@H]1[C@H](C)OC
barrier: 44.8 kcal/mol
reaction energy: -4.8 kcal/mol

* * *

reactant: C=COC.CC#CCOC(=O)OC
product: COC(=O)OC=C=C(C)C(C)OC
barrier: 36.5 kcal/mol
reaction energy: -20.9 kcal/mol

* * *

reactant: C#CCOC(=O)OC.C=COC
product: COC(=O)OC=C=CC(C)OC
barrier: 38.1 kcal/mol
reaction energy: -24.1 kcal/mol

* * *

reactant: C=COC.COC(=O)OCC(C)=O
product: CO/C=C/C(O)(OC)OCC(C)=O
barrier: 78.1 kcal/mol
reaction energy: +6.8 kcal/mol